Easiest reactions found, calculated (gas phase, electronic energies; reactants and products apart; from a machine-learned potential, ±0.8 kcal/mol)

C/C(Cl)=N\O.CCNCSC

| product | barrier (kcal/mol) | reaction energy (kcal/mol) |
|---|---|---|
| CCN(CSC)/C(C)=N/O.Cl | 36.1 | -7.9 |

* * *

CN(C)C.O=C=CCS

| product | barrier (kcal/mol) | reaction energy (kcal/mol) |
|---|---|---|
| CN(C)C.OC1=CC1S | 40.7 | 39.0 |

* * *

C=[N+](C)[O-].COCCC=C=O

| product | barrier (kcal/mol) | reaction energy (kcal/mol) |
|---|---|---|
| COCCC#COCN(C)O | 30.3 | 12.7 |
| C=NC.C[O+]([O-])CCC=C=O | 69.7 | 64.3 |
| CON(C)C.O=C=CCC=O | 78.4 | -8.7 |